Retro-[4+2] cycloaddition, calculated (electronic energies, gas phase; products apart; closed-shell steps only)

(barrier, reaction energy; kJ/mol)
OC1=C(S)NOCC1 | C=C(O)C(=N)S.C=O | 89 ± 2 | -49 ± 2
C/C=N/C1=C(C)CCNO1 | C=C(C)C(=O)/N=C/C.C=N | 99 ± 3 | -54 ± 3
COC1=C=C(Br)N=C(N)O1 | COC(=O)C#CBr.N#CN | 140 ± 3 | 28 ± 3
ClC1=C=NCC=N1 | C#N.C=NC#CCl | 150 ± 2 | 21 ± 2
CC1=C=CC(C)CO1 | C#CC(C)=O.C=CC | 156 ± 1 | 13 ± 1
C/C=C(/C)C1=NNCN(F)N1 | C/C=C(/C)C(=N)N=N.C=NF | 182 ± 3 | 93 ± 3
O=C1N=CCC(F)=N1 | C#N.C=C(F)N=C=O | 190 ± 3 | 84 ± 2
C[C@@H]1C=CO[C@](S)(Br)C1 | C/C=C/C=O.C=C(S)Br | 210 ± 3 | 115 ± 3
CC1=COCC(CF)O1 | C=CCF.CC(=O)C=O | 231 ± 3 | 58 ± 3
CSC1=COC(=O)CS1 | C=C=O.CSC(=S)C=O | 233 ± 3 | 158 ± 3
O=C1N=CCC(F)=N1 | C=CN=C=O.N#CF | 245 ± 2 | 161 ± 2
COC1=NSC(C)=CC1C | C/C=C\C(C)=S.COC#N | 263 ± 3 | 166 ± 3